Calculated reactions, lowest barriers found (gas phase, electronic energies; products apart; closed-shell steps only)

Start: O=C(O)CC(=O)O/N=C\Cl
  C=C(O)O/N=C\Cl.O=C=O   reaction energy +13.6 ± 0.7 kcal/mol; activation energy 33.3 ± 0.7 kcal/mol
  O=C=CC(=O)O.[O-]/[NH+]=C\Cl   reaction energy +40.3 ± 0.7 kcal/mol; activation energy 44.1 ± 0.7 kcal/mol
  O=C1CC(=O)OC(Cl)NO1   reaction energy +12.7 ± 0.7 kcal/mol; activation energy 45.6 ± 0.7 kcal/mol
  Cl.[C-]#[N+]OC(=O)CC(=O)O   reaction energy +41.2 ± 0.7 kcal/mol; activation energy 62.4 ± 0.7 kcal/mol
  O=C(O)/C=C(\O)O/N=C\Cl   reaction energy +5.3 ± 0.7 kcal/mol; activation energy 65.7 ± 0.7 kcal/mol
  O.O=C=CC(=O)O/N=C\Cl   reaction energy +30.2 ± 0.7 kcal/mol; activation energy 72.8 ± 0.7 kcal/mol
  O=C=CC(=O)O.O=NCCl   reaction energy +42.3 ± 0.7 kcal/mol; activation energy 73.1 ± 0.7 kcal/mol
  CC(=O)O/N=C\Cl.O=C=O   reaction energy -9.2 ± 0.7 kcal/mol; activation energy 73.5 ± 0.7 kcal/mol
  N#CCl.O=C(O)CC(=O)O   reaction energy -25.0 ± 0.7 kcal/mol; activation energy 73.5 ± 0.7 kcal/mol
Start: CC(=O)NCC(=O)O/N=C/P(C)C
  CC1=NCC(O)(O/N=C/P(C)C)O1   reaction energy +12.2 ± 0.9 kcal/mol; activation energy 47.5 ± 0.9 kcal/mol
  C=C(O)NCC(=O)O/N=C/P(C)C   reaction energy +26.5 ± 0.9 kcal/mol; activation energy 69.1 ± 0.9 kcal/mol
  C.CP(C)/C=N/OC(=O)CN=C=O   reaction energy +17.5 ± 0.9 kcal/mol; activation energy 89.0 ± 0.9 kcal/mol
Start: C=NOC(=O)CCN
  C#N.NCCC(=O)O   reaction energy -32.9 ± 0.6 kcal/mol; activation energy 36.7 ± 0.6 kcal/mol
  C=N.C=NOC(=C)O   reaction energy +44.6 ± 0.6 kcal/mol; activation energy 53.6 ± 0.6 kcal/mol
  C=NO/C(O)=C/CN   reaction energy +18.4 ± 0.6 kcal/mol; activation energy 77.1 ± 0.6 kcal/mol
  CN=O.NCC=C=O   reaction energy +48.3 ± 0.6 kcal/mol; activation energy 79.2 ± 0.6 kcal/mol
Start: CC(=O)O/N=C/c1ccc(Cl)cc1
  CC(=O)O.N#Cc1ccc(Cl)cc1   reaction energy -32.5 ± 0.9 kcal/mol; activation energy 37.6 ± 0.9 kcal/mol
Start: Cc1ccc(/C=N/OC(=O)CS(C)=O)cc1
  [CH2-][S+]1CC(=O)ONC(c2ccc(C)cc2)O1   reaction energy +29.8 ± 1.1 kcal/mol; activation energy 62.1 ± 1.1 kcal/mol
Start: C=C(C)CC(=O)O/N=C/[Si](C)(C)C
  C=C(C)CC(=O)O.C[Si](C)(C)C#N   reaction energy -44.2 ± 0.9 kcal/mol; activation energy 23.5 ± 0.9 kcal/mol
  C=C(C)/C=C(/O)O/N=C/[Si](C)(C)C   reaction energy +17.9 ± 0.9 kcal/mol; activation energy 69.6 ± 0.9 kcal/mol
  C=C(C)C=C=O.C[Si](C)(C)/C=N/O   reaction energy +30.3 ± 0.9 kcal/mol; activation energy 72.8 ± 0.9 kcal/mol